Calculated reactions (gas phase, electronic energies; relative to separate molecules; products apart, ions in contact; machine-learned potential)

reactant: Cc1[nH]o[nH][nH][cH:1]1.O=c1cc([SH:2])oo1
product: CC1=[NH+]ONN[CH2:1]1.O=c1cc([S-:2])oo1
bonds: broken S2–H3; formed C1–H3
barrier: 15.8 ± 1.0 kcal/mol
reaction energy: 5.3 ± 1.0 kcal/mol

reactant: C[c:1]1c[nH:2][nH]o[nH]1.c1c([SH:4])ooc1=[O:3]
product: C[CH:1]1C=[N:2]NON1.c1c([OH:3])ooc1=[S:4]
bonds: broken N2–H5, S4–H6; formed C1–H6, H5–O3
barrier: 19.6 ± 1.0 kcal/mol
reaction energy: 2.6 ± 1.0 kcal/mol

reactant: Cc1c[nH:1][nH]o[nH]1.O=c1cc(S)[o:2][o:3]1
product: CC1=[NH+]ON[N:1]=C1.O=C(/C=C(/S)[OH:2])[O-:3]
bonds: broken N1–H4, O2–O3; formed H4–O2
barrier: 23.9 ± 2.2 kcal/mol
reaction energy: -9.5 ± 2.2 kcal/mol

reactant: Cc1[cH:1][nH][nH]o[nH:2]1.Sc1c[c:4](=[O:3])oo1
product: CC1=[N:2]ONN[C@H:1]1[C@@:4]1([OH:3])C=C(S)OO1
bonds: broken N2–H5; formed C1–C4, H5–O3
barrier: 46.0 ± 1.0 kcal/mol
reaction energy: -4.0 ± 1.0 kcal/mol

reactant: Cc1c[nH][nH]o[nH:1]1.Sc1c[c:3](=[O:2])oo1
product: Cc1c[nH][nH]o[n:1]1[C:3]1([OH:2])C=C(S)OO1
bonds: broken N1–H4; formed N1–C3, H4–O2
barrier: 48.6 ± 1.0 kcal/mol
reaction energy: 13.0 ± 1.0 kcal/mol